Loss of ammonia: 6 computed examples (electronic energies, gas phase; products apart; closed-shell steps only; machine-learned potential, ±0.03 eV)

barrier, reaction energy in eV
- CC(N)C1=C(N)OCC1 → C/C=C1\CCOC1=N.N: 1.35, +0.20
- C[C@H](CCO)[C@](N)(O)C#N → CC(CCO)C(=O)C#N.N: 1.84, +0.44
- CC(C)=NC(C)(N)CCl → C=C(CCl)N=C(C)C.N: 3.11, +0.64
- C[C@@H](C=C=O)[C@H](C)N → C/C=C(/C)C=C=O.N: 3.15, +0.45
- CCC=C=C(C)CC(C)CN → C=C(C)CC(C)=C=CCC.N: 3.29, +0.51
- N[C@H]1COC[C@H](N)N1 → N.NC1COC=CN1: 3.48, +0.57